Computed reactions and their energies (gas phase, electronic energies; relative to separate molecules; products apart, ions in contact; closed-shell steps only; machine-learned potential)

Start: C[Si](C)(Cl)CS.[SiH4]
- C[SiH](C)CS.[SiH3]Cl: ΔE 6.2 ± 0.5 kcal/mol
- C[Si](C)(Cl)CS[SiH3].[H][H]: ΔE -8.0 ± 0.5 kcal/mol
- C[Si](C)([SiH3])CS.Cl: ΔE 28.5 ± 0.5 kcal/mol
- C[Si](C)(Cl)C([SiH3])S.[H][H]: ΔE 3.1 ± 0.5 kcal/mol
Start: C=CCC(C)=N.C=CCPNO
- CC(=N)CC(C)C/C=C/PNO: ΔE -24.3 ± 0.8 kcal/mol  (addition)
- CC(=N)/C=C/CC(C)CPNO: ΔE -24.7 ± 0.8 kcal/mol  (addition)
- CC(=N)/C=C/CCCCPNO: ΔE -25.8 ± 0.8 kcal/mol  (addition)
Start: C=C=C=COCOC
- C#CC=C.COC=O: ΔE -17.6 ± 0.3 kcal/mol
- C=C=C=COC.C=O: ΔE 13.8 ± 0.3 kcal/mol  (loss of formaldehyde)
- C=C=CC1COCO1: ΔE -24.3 ± 0.3 kcal/mol
Start: CCS/C(=N\C)C(C)O
- C=C.CNC(=S)C(C)O: ΔE 13.0 ± 0.6 kcal/mol  (loss of ethylene)
- C/N=C(\S)C(C)O.C=C: ΔE 24.5 ± 0.6 kcal/mol  (loss of ethylene)
- C=C/C(=N/C)SCC.O: ΔE 17.8 ± 0.6 kcal/mol  (loss of water)
- CC=O.CCS/C=N\C: ΔE 18.5 ± 0.6 kcal/mol  (loss of acetaldehyde)
Start: C=NCC#CS.NSC1=NCC1
- C=NCC#C[S-].NSC1=[NH+]CC1: ΔE -2.5 ± 0.8 kcal/mol  (hydrogen transfer between molecules)
Start: C[Si](C)(Cl)Cc1ccco1.[SiH4]
- C[Si](C)(Cl)C[C@H]1C=C[C@H]([SiH3])O1: ΔE -4.3 ± 0.8 kcal/mol  (addition)
- C[Si](C)(Cl)CC1([SiH3])C=CCO1: ΔE -3.0 ± 0.8 kcal/mol  (addition)
Start: NOC(=O)C=S.O=C=C1CCO1
- NOC(=O)C(S)C(=O)C1=CCO1: ΔE -42.4 ± 0.8 kcal/mol  (addition)
- NOC(=O)C(=S)C1(C=O)CCO1: ΔE -42.0 ± 0.8 kcal/mol  (addition)
Start: C[Si](C)(Cl)CCCl.FB(F)F
- C[Si](C)(Cl)C(CCl)B(F)F.F: ΔE 28.7 ± 0.8 kcal/mol